Calculated reactions, lowest barriers found (gas phase, electronic energies; products apart; closed-shell steps only; machine-learned potential, ±3 kJ/mol)

Reactions of C=CC(Cl)SC

| product | barrier (kJ/mol) | reaction energy (kJ/mol) | kind |
|---|---|---|---|
| CS/C=C/CCl | 159 | -7 | [1,3] shift of a group |
| C/C=C/Cl.C=S | 185 | 102 |  |
| C/C=C\Cl.C=S | 186 | 100 |  |
| C=C=CSC.Cl | 188 | 111 | loss of hydrogen chloride |

Reactions of CCCC(O)(O)/C(C)=C(\C)F

| product | barrier (kJ/mol) | reaction energy (kJ/mol) | kind |
|---|---|---|---|
| CC/C=C(O)/C(C)=C(\C)F.O | 268 | 64 | loss of water |
| C=CC.CC(=C(O)O)C(C)F | 269 | 101 | loss of propene |
| CCC[C@](C)(C(=O)O)[C@H](C)F | 287 | -100 |  |
| C/C=C(/C)F.CCCC(=O)O | 309 | -19 |  |
| C=C(F)C(C)=C(O)O.CCC | 339 | 71 |  |